[R]CN=C=S with ozone ([3+2] cycloaddition): computed barriers for 6 substituents R (gas phase, electronic energies; relative to separate molecules; lowest routes found; machine-learned potential)

R = mercapto: O=[O+][O-].S=C=NCS → SC/N=C1\OOOS1

R,barrier / kcal/mol,reaction energy / kcal/mol
H,13.4 ± 0.6,-24.8 ± 0.5
acetyl,13.7 ± 1.1,-25.4 ± 0.9
mercapto,13.9 ± 0.7,-25.8 ± 0.6
methoxymethyl,14.7 ± 0.8,-24.8 ± 0.7
cyclopropyl,15.3 ± 0.7,-24.2 ± 0.7
phenoxy,16.2 ± 1.2,-25.0 ± 1.1